Addition, calculated (gas phase, electronic energies; relative to separate molecules; closed-shell steps only)

reaction energy, barrier in kcal/mol
- CCOCN=O.CN(C=S)CN → CCO/C=N\OC(S)N(C)CN: -16.1 ± 0.8, 22.4 ± 0.9
- C#CC(=N)SBr.Cc1nn(C)[nH]s[nH]1 → Cc1[nH+]s[nH]n(C)n1C=C=C([NH-])SBr: 20.6 ± 1.0, 26.6 ± 1.0
- B.CP(C)c1ccccc1 → BC1C=CCC=C1P(C)C: -1.6 ± 0.7, 35.8 ± 0.7
- COc1ccccc1.Cl → COC1(Cl)C=CC=CC1: 15.0 ± 0.7, 35.9 ± 0.7
- COC(=O)c1ccccc1.[SiH4] → COC(O[SiH3])c1ccccc1: -20.2 ± 0.8, 40.8 ± 0.8
- C=[N+](C)[O-].c1ccc(C2CC2)cc1 → CN(O)CC1(c2ccccc2)CC1: -21.3 ± 0.9, 42.0 ± 0.9
- C[C@H]1N[C@H]1NO.O=C(Br)CNO → C[C@H]1N[C@H]1NO[C@@](O)(Br)CNO: -10.7 ± 0.8, 42.1 ± 0.8
- COc1ccccc1.Cl → COC1=CC=CC(Cl)C1: 11.8 ± 0.6, 42.3 ± 0.7
- C=C(C)c1ccccc1.NO → CC(C)(ON)c1ccccc1: -17.5 ± 0.8, 45.2 ± 0.8
- C=COC.Nc1ccccc1 → COCCC1C=CC=CC1=N: 5.9 ± 0.8, 47.3 ± 0.8
- Br.O=Cc1ccccc1 → O=C[C@H]1C=CC=C[C@@H]1Br: 17.6 ± 0.7, 47.8 ± 0.7
- C1=CCC=C1.c1ccccc1 → C1=CC(c2ccccc2)CC1: -20.7 ± 0.5, 47.9 ± 0.6
- BC.CN(C)c1ccccc1 → BCC1C=CCC=C1N(C)C: 12.5 ± 0.8, 58.7 ± 0.8
- C=CN(C)C.FC(F)(F)c1ccccc1 → CN(C)/C=C\[C@@H]1C=C[C@@H](C(F)(F)F)C=C1: 13.7 ± 1.1, 61.5 ± 1.1
- C=P.c1ccc(C2CC2)cc1 → CPC1(c2ccccc2)CC1: -31.7 ± 0.8, 62.7 ± 0.8